Easiest reactions found, calculated (electronic energies, gas phase; relative to separate molecules; ±0.6 kcal/mol)

# CNSS.NSC=S
* CNSSC(S)SN, activation energy 34.3 kcal/mol, energy change -15.2 kcal/mol  (addition)